Loss of bromide: 4 computed examples (gas phase, electronic energies; relative to separate molecules; closed-shell steps only; ±4 kJ/mol)

(barrier; kJ/mol)
CN=C=C(O)O.NCC(O)(P)Br | C[NH+]=C=C(O)O.NCC(=O)P.[Br-] | 7
CN=C=C(O)O.NCC(O)(P)Br | CN[C]C(=O)O.NCC(=O)[PH3+].[Br-] | 23
COC1([O-])C=CC(=O)C=C1Br | COC1=CC(=O)C=CC1=O.[Br-] | 42
C=CN(C)PC.COCCCBr | C/C=[N+](/C)PC.C=CCOC.[Br-] | 250